Calculated reactions, lowest barriers found (gas phase, electronic energies; closed-shell steps only)

Reactant: C=C1C(C)CCC1(C)C
Product: C=CC(C)C(C)=C(C)C
Barrier: 89.5 ± 2.0 kcal/mol
Reaction energy: 19.1 ± 0.4 kcal/mol